[R]COC(C)=O with phosphaethene (addition): calculated barriers against R (electronic energies, gas phase; relative to separate molecules; lowest routes found; ±0.7 kcal/mol)

R = silyl: C=P.CC(=O)OC[SiH3] → C=C(OC[SiH3])OPC

| R | barrier (kcal/mol) | reaction energy (kcal/mol) |
|---|---|---|
| isopropyl | 30.9 | -7.5 |
| carbamoyl | 31.0 | -7.8 |
| methyl | 31.2 | -7.3 |
| cyclobutyl | 31.4 | -7.7 |
| hydroxymethyl | 31.5 | -7.4 |
| silyl | 31.7 | -6.9 |
| 2-hydroxyethyl | 32.2 | -6.3 |
| 2-thienyl | 32.3 | -6.7 |